Computed barriers and reaction energies (gas phase, no zero-point energy; reactants and products apart; from a machine-learned potential, ±0.6 kcal/mol)

C[N:1](/C=[CH:2]/F)[CH2:3][OH:4] → C/[N:1]=C/[CH2:2]F.[CH2:3]=[O:4] (loss of formaldehyde): broken N1-C3, O4-H5; formed C2-H5; barrier 36.9 kcal/mol, energy change 14.3 kcal/mol

C[N:1](/C=C/F)[CH2:2][OH:3] → C[NH:1]/C=C/F.[CH2:2]=[O:3] (loss of formaldehyde): broken N1-C2, O3-H4; formed N1-H4; barrier 45.5 kcal/mol, energy change 19.5 kcal/mol

C[N:1](/C=[CH:2]/F)[CH2:3][OH:4] → C/[N:1]=C\[CH2:2]F.[CH2:3]=[O:4] (loss of formaldehyde): broken N1-C3, O4-H5; formed C2-H5; barrier 49.1 kcal/mol, energy change 17.9 kcal/mol

CN(CO)/[CH:1]=[CH:2]/[F:3] → CN(CO)[C:1]#[CH:2].[FH:3] (loss of hydrogen fluoride): broken C1-H4, C2-F3; formed F3-H4; barrier 76.3 kcal/mol, energy change 27.5 kcal/mol

CN(C[OH:3])/[CH:1]=[CH:2]/F → CN1C[O:3][CH:2](F)[CH2:1]1 (rearrangement): broken O3-H4; formed C1-H4, C2-O3; barrier 77.5 kcal/mol, energy change -15.7 kcal/mol

CO[C@:1]([C@@]1(C)CCC=N1)([OH:2])[F:3] → CO[C:1](C1(C)CCC=N1)=[O:2].[FH:3] (loss of hydrogen fluoride): broken C1-F3, O2-H4; formed F3-H4; barrier 33.2 kcal/mol, energy change 3.4 kcal/mol

C[C@]1([C@@:2](F)([O:1]C)[OH:3])CCC=N1 → CC1([C:2](F)=[O:3])CCC=N1.C[OH:1] (loss of methanol): broken O1-C2, O3-H4; formed O1-H4; barrier 45.5 kcal/mol, energy change 14.1 kcal/mol

CO[C@@:1](F)([OH:2])[C@@:3]1(C)CC[CH:4]=N1 → CO[C:1](F)=[O:2].C[C:3]1=N[CH2:4]CC1 (fragmentation): broken C1-C3, O2-H5; formed C4-H5; barrier 62.4 kcal/mol, energy change 5.5 kcal/mol

CO[C@](O)(F)[C@@]1(C)CC[CH:1]=[N:2]1 → CO[C@](O)(F)[C@@]1(C)CC[C:1][NH:2]1 ([1,2] hydrogen shift): broken C1-H3; formed N2-H3; barrier 81.1 kcal/mol, energy change 36.7 kcal/mol

CO[C@](O)(F)[C@@]1(C)C[CH2:1][CH:2]=N1 → CO[C@](O)(F)[C@@](C)(C[CH3:1])[N+]#[C-:2] (rearrangement): broken C1-C2, C2-H3; formed C1-H3; barrier 87.3 kcal/mol, energy change 21.8 kcal/mol

CC(F)(NO)[SH:1].FC1=[PH]=C1[CH:3]=[O:2] → C[C@@](F)(NO)[S:1][C@H:3](C1=C(F)P1)[OH:2] (addition): broken S1-H4; formed S1-C3, H4-O2; barrier 36.6 kcal/mol, energy change -13.3 kcal/mol

CC(F)(NO)[SH:1].O=C[C:2]1=[PH]=[C:3]1F → C[C@@](F)(NO)[S:1][C@:3]1(F)P[C@H:2]1C=O (addition): broken S1-H4; formed S1-C3, H4-C2; barrier 40.1 kcal/mol, energy change -42.2 kcal/mol

N[C:1]1(N=[O:2])OC[CH2:3][P:4]1O → N/[C:1](=N/[OH:2])OC/[CH:3]=[P:4]\O (rearrangement): broken C1-P4, C3-H5; formed O2-H5; barrier 36.3 kcal/mol, energy change 0.3 kcal/mol

O=N[C:2]1([NH2:1])P(O)CC[O:3]1 → O=N[C:2](P(O)CC[OH:3])=[NH:1] (rearrangement): broken N1-H4, C2-O3; formed O3-H4; barrier 55.4 kcal/mol, energy change 10.8 kcal/mol

O=N[C:2]1([NH2:1])OCC[P:3]1O → O=N[C:2](OCC[PH:3]O)=[NH:1] (rearrangement): broken N1-H4, C2-P3; formed P3-H4; barrier 56.6 kcal/mol, energy change 15.0 kcal/mol

NC1(N=O)OC[CH2:1][P:2]1[OH:3] → NC(N=O)(OC[CH3:1])[P:2]=[O:3] (rearrangement): broken C1-P2, O3-H4; formed C1-H4; barrier 71.2 kcal/mol, energy change 17.5 kcal/mol

NC1(N=O)P(O)[CH2:3][CH2:2][O:1]1 → NC(N=O)(P(O)[CH:3]=[CH2:2])[OH:1] (rearrangement): broken O1-C2, C3-H4; formed O1-H4; barrier 76.5 kcal/mol, energy change 10.2 kcal/mol